Lowest calculated barriers found (gas phase, no zero-point energy; reactants and products apart; closed-shell steps only; from a machine-learned potential, ±3 kJ/mol)

reactant: C=C1N=C(C)COC1C
product: CC1=COC(C)C(C)=N1
barrier: 253 kJ/mol
reaction energy: -18 kJ/mol

reactant: C=C1N=C(C)COC1C
product: C[C@H]1OC[C@@]2(C)CC1=N2
barrier: 281 kJ/mol
reaction energy: 206 kJ/mol

reactant: C=C1N=C(C)COC1C
product: C/C=C(C)\N=C(\C)C=O
barrier: 287 kJ/mol
reaction energy: 16 kJ/mol

reactant: C=C1N=C(C)COC1C
product: C=CC(=C)/N=C(/C)CO
barrier: 297 kJ/mol
reaction energy: 63 kJ/mol

reactant: C=C1N=C(C)COC1C
product: C=C1COC(C)C(C)=N1
barrier: 391 kJ/mol
reaction energy: 2 kJ/mol

---

reactant: C=C(N)CC(C)(N)N(C)C
product: C=C(N)CC(C)=N.CNC
barrier: 214 kJ/mol
reaction energy: 57 kJ/mol

reactant: C=C(N)CC(C)(N)N(C)C
product: CC(=N)CC(C)(N)N(C)C
barrier: 274 kJ/mol
reaction energy: -7 kJ/mol

reactant: C=C(N)CC(C)(N)N(C)C
product: C=C(N)CC(=C)N.CNC
barrier: 284 kJ/mol
reaction energy: 70 kJ/mol

reactant: C=C(N)CC(C)(N)N(C)C
product: C=C(N)CC(=C)N(C)C.N
barrier: 288 kJ/mol
reaction energy: 56 kJ/mol

---

reactant: CCC(O)NP.O=C=C(O)F
product: CC[C@H](O)NP[C@](O)(F)C=O
barrier: 50 kJ/mol
reaction energy: -207 kJ/mol